Calculated start, saddle point and product (electronic energies, gas phase; from a machine-learned potential, ±0.6 kcal/mol)

C=C(C)C(=O)C(C)(O)S → C=C(C)C(=O)C(C)=S.O (loss of water)

Reactant (Å):
C -0.94 0.89 1.37
C 0.24 0.26 1.26
C 1.27 0.30 2.34
C 0.60 -0.56 0.08
O 1.61 -1.24 0.11
C -0.24 -0.63 -1.22
C -0.43 0.73 -1.88
O 0.43 -1.44 -2.12
S -1.85 -1.41 -0.74
H -1.71 0.83 0.61
H -1.17 1.45 2.26
H 0.94 0.94 3.15
H 2.22 0.68 1.95
H 1.46 -0.70 2.72
H -1.02 1.41 -1.27
H 0.54 1.17 -2.08
H -0.95 0.57 -2.83
H 1.12 -1.89 -1.62
H -2.04 -1.90 -1.98

Transition state (Å), 32.8 kcal/mol above it:
C -0.97 0.90 1.44
C 0.19 0.25 1.27
C 1.30 0.28 2.27
C 0.44 -0.59 0.07
O 1.38 -1.36 0.04
C -0.45 -0.52 -1.16
C -0.46 0.82 -1.86
O 0.16 -1.53 -2.10
S -2.03 -1.37 -0.91
H -1.78 0.81 0.73
H -1.14 1.49 2.33
H 1.05 0.93 3.10
H 2.23 0.63 1.81
H 1.50 -0.72 2.65
H -0.96 1.56 -1.25
H 0.56 1.16 -2.07
H -1.00 0.72 -2.80
H 0.89 -1.90 -1.55
H -0.84 -2.10 -1.91

Product (Å), at 6.1 kcal/mol:
C -1.03 1.22 1.78
C -0.01 0.39 1.52
C 1.15 0.17 2.44
C 0.05 -0.34 0.23
O 1.02 -1.02 -0.06
C -1.09 -0.24 -0.76
C -0.83 0.63 -1.95
O 1.31 -1.78 -2.81
S -2.41 -1.14 -0.52
H -1.85 1.35 1.09
H -1.06 1.79 2.70
H 1.02 0.75 3.35
H 2.08 0.47 1.96
H 1.24 -0.88 2.69
H -0.49 1.62 -1.62
H -0.03 0.18 -2.54
H -1.72 0.72 -2.55
H 1.30 -1.72 -1.84
H 1.43 -2.71 -3.01

Changing bonds at start, saddle and product (Å; atoms numbered as listed): C6–O8 1.39, 1.51, 3.51; S9–H19 1.34, 1.72, 4.83; O8–H19 2.52, 1.17, 0.96


C#C[C@H](O)[C@@H](F)CC → C/C=C\F.C=C=CO

Reactant (Å):
C 1.94 1.07 2.01
C 1.48 1.14 0.90
C 0.87 1.24 -0.43
O -0.08 2.29 -0.49
C 0.22 -0.07 -0.87
F 1.24 -1.00 -1.05
C -0.80 -0.63 0.09
C -1.47 -1.89 -0.45
H 2.37 1.00 2.98
H 1.64 1.48 -1.16
H -0.51 2.36 0.37
H -0.24 0.11 -1.85
H -1.55 0.14 0.28
H -0.30 -0.84 1.04
H -2.01 -1.67 -1.37
H -0.73 -2.66 -0.66
H -2.18 -2.29 0.27

Transition state (Å), 59.0 kcal/mol above it:
C 0.87 0.38 1.66
C 1.33 1.17 0.76
C 0.96 1.50 -0.54
O 0.30 2.70 -0.76
C -0.26 0.08 -1.09
F 0.60 -0.68 -1.83
C -0.93 -0.62 -0.08
C -0.77 -2.11 0.07
H 1.13 0.14 2.67
H 1.65 1.31 -1.35
H -0.08 2.98 0.08
H -0.80 0.79 -1.70
H -1.86 -0.17 0.25
H -0.07 -0.20 1.14
H -1.31 -2.64 -0.72
H 0.27 -2.40 0.01
H -1.17 -2.45 1.03

Product (Å), at 22.1 kcal/mol:
C 1.04 0.53 1.80
C 1.29 1.34 0.80
C 1.51 2.12 -0.22
O 0.93 3.34 -0.44
C -0.66 -0.34 -1.35
F 0.53 -0.79 -1.79
C -1.46 -1.10 -0.61
C -1.16 -2.50 -0.18
H 1.62 0.57 2.72
H 2.20 1.85 -1.01
H 0.35 3.53 0.31
H -0.86 0.67 -1.66
H -2.40 -0.65 -0.31
H 0.25 -0.21 1.73
H -1.91 -3.19 -0.57
H -0.19 -2.82 -0.54
H -1.18 -2.59 0.91

Changing bonds at start, saddle and product (Å; atoms numbered as listed): C3–C5 1.53, 1.95, 3.47; C7–H14 1.09, 1.55, 3.03; C1–H14 3.10, 1.22, 1.08